Computed barriers and reaction energies (gas phase, no zero-point energy; relative to the pair in contact; from a machine-learned potential)

reactant: O=C(O)[C:1]1=CC[CH2:2]1.[Br-:3]
product: [O-]C(O)=[C:1]=CC[CH2:2][Br:3]
bonds: broken C1–C2; formed C2–Br3
reaction energy: +147 ± 3 kJ/mol
barrier: 187 ± 2 kJ/mol

reactant: O=C(O)C1=[CH:1][CH2:2]C1.[Br-:3]
product: O=C(O)/C(C[CH2-:2])=[CH:1]/[Br:3]
bonds: broken C1–C2; formed C1–Br3
reaction energy: +255 ± 9 kJ/mol
barrier: 303 ± 9 kJ/mol

reactant: O=C(O)[C:2]1=[CH:1]C[CH2:3]1.[Br-:4]
product: [O-]/C(O)=[C:2](\[CH:1]1C[CH2:3]1)[Br:4]
bonds: broken C2–C3; formed C1–C3, C2–Br4
reaction energy: +125 ± 3 kJ/mol
barrier: 324 ± 9 kJ/mol

reactant: O=C(O)C1=[CH:1][CH2:2]C1.[Br-:3]
product: O=C(O)C(C[CH2:2][Br:3])=[CH-:1]
bonds: broken C1–C2; formed C2–Br3
reaction energy: +183 ± 3 kJ/mol
barrier: 337 ± 9 kJ/mol